Loss of hydrogen: 12 computed examples (gas phase, electronic energies; products apart; closed-shell steps only; from a machine-learned potential, ±0.5 kcal/mol)

barrier, reaction energy in kcal/mol
C=C([SiH3])C(C)(C)N>>C=C1[SiH2]NC1(C)C.[H][H]  63  +17
CC1CCNC=C1S>>CC1CCN=CC1=S.[H][H]  85  +30
O=CC1COCN1>>O=CC1COC=N1.[H][H]  96  +18
NC(O)CC1CC1>>NC(=O)CC1CC1.[H][H]  78  +8
COCCC(N)O>>COCCC(N)=O.[H][H]  81  +8
OC1CCSOC1>>O=C1CCSOC1.[H][H]  94  +26
CC(C)(C)CC(N)O>>CC(C)(C)CC(N)=O.[H][H]  79  +6
NC(O)CCO>>NC(O)CC=O.[H][H]  94  +25
[BH3-]/[NH+]=C(\C)OC(F)(F)F>>BN=C(C)OC(F)(F)F.[H][H]  40  +19
CN(S)CCS>>C/[N+]([S-])=C\CS.[H][H]  51  +35
NC(O)CCl>>NC(=O)CCl.[H][H]  80  +11
CC(S)/C=C\[BH2-][N+]12CC1(P)C2>>CC(S)/C=C\BN1CC(=P)C1.[H][H]  19  -18